Calculated relative energies of isomers, eV (gas phase, no zero-point energy; best shapes found; from a machine-learned potential, ±0.02 eV)

CN1C=N[SiH](Br)CC1 < CN(C#N)CC[SiH2]Br < CN1C(=N)C1C[SiH2]Br < N=C1CN1CC[SiH2]Br
0.00, 1.40, 2.57, 2.67